Calculated relative energies of isomers, kJ/mol (electronic energies, gas phase; best shapes found)

O=C=NCNSS < O=C1NCN1SS < O=CNCN=S=S < OC1=NCN1SS < O=C(S)NCN=S < C=[NH+]/C([O-])=N/SS < OC12NCN1SS2
0, 17 ± 2, 38 ± 2, 97 ± 2, 102 ± 9, 127 ± 2, 167 ± 2

---

NC1=N[C@@H](F)C[C@H]1F < N=C1N[C@@H](F)C[C@H]1F < N=C1C[C@H](F)[C@H](F)N1 < N=C1NC[C@@H](F)[C@H]1F < N=C(N)C(F)/C=C/F
0, 8 ± 2, 20 ± 2, 47 ± 2, 87 ± 2

---

S/N=C1/CC2=NC=NN21 < SNC1=CC2=NC=NN12 < S/N=C1\C=C2NC=NN21 < S/N=C1\C=C2N=CNN21 < S/N=C1\C=C2[N-]C=N[NH+]21 < [S-]NC1C=C2N=CN=[N+]21
0, 115 ± 3, 129 ± 3, 131 ± 3, 177 ± 3, 182 ± 9

---

CC1=COCC(C)N1C < C=CCOC/C(C)=N/C < C=CCO/C=C(/C)NC < C[C@@H]1[C@H]2OC[C@@]2(C)N1C < CC1=[N+](C)[C-](C)COC1 < C=C1[CH-]OCC(C)[NH+]1C
0, 76 ± 3, 83 ± 3, 110 ± 3, 152 ± 3, 267 ± 3